Easiest reactions found, calculated (electronic energies, gas phase; relative to separate molecules; ±0.8 kcal/mol)

Reactant: C#COC1CC1.CC1=NCOB1
Product: CC1=NC=[O+][BH-]1/C=C/OC1CC1
Barrier: 25 kcal/mol
Reaction energy: -34 kcal/mol

Reactant: C#COC1CC1.CC1=NCOB1
Product: C=C(OC1CC1)C1(C)BOC=N1
Barrier: 28 kcal/mol
Reaction energy: -49 kcal/mol